Loss of water, calculated (gas phase, no zero-point energy; products apart; closed-shell steps only)

barrier, reaction energy in kJ/mol
C=CC(N)(O)NC → C=CC(=N)NC.O: 163 ± 2, +14 ± 2
C/N=C(\OC(C)S)C(C)(O)O → C/N=C(\OC(C)S)C(C)=O.O: 179 ± 3, +53 ± 3
CON[C@]1([C@H](O)S)C[C@@H]1C → CON[C@]1(C=S)C[C@@H]1C.O: 195 ± 3, +52 ± 3
C=NC1=C(C)N(O)C1 → C=NC1=CN=C1C.O: 198 ± 9, +43 ± 2
CCC(O)(C#CCCl)NN → CC/C(C#CCCl)=N/N.O: 206 ± 3, +1 ± 3
O=C(Br)C(=O)CCO → C=CC(=O)C(=O)Br.O: 242 ± 2, +55 ± 2
CO/C(Br)=C(/C(=O)O)C(C)O → CO/C(Br)=C1/C(=O)OC1C.O: 249 ± 3, +84 ± 3
CC1=C(O)CCC1O → CC1=CCC=C1O.O: 257 ± 2, +43 ± 1
C=CSCC#CNO → C=CSC=C=C=N.O: 257 ± 2, -116 ± 2
CC[C@H]1[C@H](O)N(C)SC[C@H]1O → CCC1=CN(C)SCC1O.O: 261 ± 3, +55 ± 3
CC(O)(BCN)C1(C)CC1 → C=C(BCN)C1(C)CC1.O: 289 ± 3, +52 ± 3
NC(O)C=S → NC=C=S.O: 290 ± 2, +94 ± 1
CC(O)(Cl)/C=C/O → C/C(Cl)=C/C=O.O: 292 ± 2, +26 ± 2
CC1=CC(C)N(O)C1=O → CC1=CC(C)=NC1=O.O: 302 ± 3, -70 ± 3
CC(O)(O)[C@H]1O[C@]1(C)S → C=C(O)[C@H]1O[C@]1(C)S.O: 303 ± 3, +78 ± 3
OCC1CC=C1O → C=C1CC=C1O.O: 310 ± 1, +52 ± 1
N/C(O)=C(/C=O)CO → N=C=C(C=O)CO.O: 314 ± 2, +166 ± 2
C/C(=C(/Cl)[C@H](C)O)[C@H](C)O → C=C/C(Cl)=C(\C)C(C)O.O: 316 ± 3, +56 ± 3
C[C@H](O)[C@H](O)C(O)O → CC(O)C=C(O)O.O: 361 ± 1, +69 ± 1
CC1=C(O)CCC(C)O1 → CC1=C=CCC(C)O1.O: 373 ± 2, +221 ± 2